Computed reactions, easiest found (gas phase, no zero-point energy; reactants and products apart; machine-learned potential, ±0.8 kcal/mol)

product, barrier, reaction energy (kcal/mol)

Reactions of CC(C)B(O)CCl
C=CC.OBCCl	51	+35
CC(C)CB(O)Cl	56	-29
CC(C)B(Cl)CO	63	+20
CCC.O=BCCl	68	+16
CC(C)B1CO1.Cl	75	+47
CC(C)=BO.CCl	83	+58

Reactions of CC[C@@H](N)[C@@](C)(O)N(C)OC
CCC(N)C(C)=O.CNOC	43	+14
CC.CON(C)C(C)(O)C=N	110	+20

Reactions of CC1=C(Cl)NO1.S=CC1=NCC1
C[C@@]1([C@@]2(C=S)CCN2)ON=C1Cl	5	-33
C=C1ONC1(Cl)SCC1=NCC1	19	-23

Reactions of C=C1O[C@@H](C)CO[C@@]1(C)C=S
C=CCOC(C)(C=S)C(C)=O	50	+4
C/C=C/OC(C)(C=S)C(C)=O	60	0
C/C(C=S)=C(/C)OC(C)C=O	60	-1